Computed reactions, easiest found (gas phase, no zero-point energy; relative to separate molecules; products apart, ions in contact; from a machine-learned potential)

reaction, reaction energy, barrier (kJ/mol)
C[C@H]1C[Si@@H]1S.ClC1N=N1>>CC(C)[Si@H]([S-])[N+]1=N[C@H]1Cl  -114 ± 3  123 ± 3
C[C@H]1C[Si@@H]1S.ClC1N=N1>>CC(C)[Si@H]([S-])[N+]1=N[C@@H]1Cl  -116 ± 3  129 ± 3
C[C@H]1C[Si@@H]1S.ClC1N=N1>>CCC[Si@@H]([S-])[N+]1=N[C@@H]1Cl  -116 ± 3  142 ± 3
C[C@H]1C[Si@@H]1S.ClC1N=N1>>C=CC.S=[SiH]N1NC1Cl  -84 ± 3  191 ± 9
C#CCC(=N)[O-]>>O=C1C[C-]=CN1  32 ± 2  104 ± 2
C#CCC(=N)[O-]>>N=C=O.[CH-]=C=C  175 ± 2  177 ± 2
C#CCC(=N)[O-]>>C#C/C=C(/N)[O-]  5 ± 2  186 ± 2
C#CCC(=N)[O-]>>C#C.[O-]C1=NC1  162 ± 2  326 ± 2
CC/C(Br)=C/F.NC(=O)n1cnc(=O)s1>>CCC(Br)(CF)OC(=N)n1cnc(=O)s1  7 ± 4  221 ± 5